Isomers, calculated energies in kJ/mol (electronic energies, gas phase; best shapes found; machine-learned potential, ±2 kJ/mol)

C=C1SCC(C)N1C(C)=S < C=C([S-])[N+]1=C(C)SCC1C < C=C(/N=C(\C)S)S/C=C\C
0, 71, 102

CC1=NC(Cl)CC1 < C=C(Cl)/N=C/CC < C=C=NC(Cl)CC
0, 88, 123

C=C1S/C(=[N+](\[CH2-])O)C=C1C < C=C=C(C)/C=C1\SCN1O < C=C1C(C)=C/C(=N\O)[S+]1[CH2-]
0, 45, 73

CC(=S)C1=NCC1 < C=NC(=C)C(C)=S < C/C(S)=C1/CC=N1 < C=C(S)C1=NCC1 < C=C1SC12CCN2
0, 2, 27, 28, 66